Calculated reactions, lowest barriers found (gas phase, electronic energies; products apart; machine-learned potential, ±0.8 kcal/mol)

# CC(=O)CCC(C)OS(=O)(=O)O
- CC(=O)CCC(C)[OH+]S(=O)(=O)[O-]: barrier 38 kcal/mol, reaction energy 14 kcal/mol  ([1,3] hydrogen shift)
- C=CCCC(C)=O.O=S(=O)(O)O: barrier 45 kcal/mol, reaction energy 23 kcal/mol
- C/C=C\CC(C)=O.O=S(=O)(O)O: barrier 53 kcal/mol, reaction energy 22 kcal/mol
- C/C=C/CC(C)=O.O=S(=O)(O)O: barrier 57 kcal/mol, reaction energy 21 kcal/mol
- C=C(O)CCC(C)OS(=O)(=O)O: barrier 72 kcal/mol, reaction energy 11 kcal/mol  ([1,3] hydrogen shift)
- C/C(O)=C/CC(C)OS(=O)(=O)O: barrier 75 kcal/mol, reaction energy 12 kcal/mol
- C.CC(CC=C=O)OS(=O)(=O)O: barrier 96 kcal/mol, reaction energy 28 kcal/mol  (loss of methane)